Loss of isocyanic acid, calculated reaction energy and barrier (gas phase, electronic energies; products apart; closed-shell steps only; machine-learned potential)

(reaction energy, barrier; kcal/mol)
C[C@H]1C[C@]12NO2>>C=CC.N=C=O  -69.8 ± 0.4  22.5 ± 2.1
N=C(O)NC(=O)ON>>N=C=O.NOC(N)=O  4.2 ± 0.6  53.9 ± 0.6
N#COC1(S)NCSN1S>>N=C=O.S=C1NCSN1S  -23.9 ± 0.7  5.7 ± 0.7
O=C=NCBO>>B1CO1.N=C=O  45.9 ± 0.4  78.9 ± 0.6
[C-]#[N+]CNC=O>>N=C=O.[CH]N=C  37.3 ± 0.4  78.7 ± 0.5
C#CC(=O)OC=N>>C=C=C=O.N=C=O  4.3 ± 0.5  54.2 ± 0.5